Retro-[4+2] cycloaddition, calculated barrier (electronic energies, gas phase; closed-shell steps only; ±3 kJ/mol)

(barrier; kJ/mol)
FC1=C(CBr)CCCC1 → C=C.C=C(F)C(=C)CBr: 289
CCCN1N=C=CCC1O → C=CC#N.CCC/N=C/O: 46
CC1=C=COCP1Cl → C#C/C(C)=P\Cl.C=O: 157
ClC1CC=CNC1 → C=CC=N.C=CCl: 272
C[C@@H]1[C@H]2C=C[C@]1(Br)O[C@]2(C)Cl → CC(=O)Cl.CC1C=CC=C1Br: 109
CC1=C([SiH3])SCNC1 → C=C(C)C([SiH3])=S.C=N: 181
CNC1CC=C=C(CF)C1 → C=CC#CCF.C=CNC: 175
NC1C=COOC1=O → N/C=C/C=O.O=C=O: 27
CC1(Br)C2=C1CCCC2 → C=C.C=C1C(=C)C1(C)Br: 240
CC1=NOCC(C)(Cl)N1 → C=C(C)Cl.CC(=N)N=O: 305
CC1=C=COCP1Cl → C=PCl.CC#CC=O: 118
CC1=C=COCP1Cl → C#C/C(C)=P/Cl.C=O: 136